Calculated relative energies of isomers, kcal/mol (electronic energies, gas phase; best shapes found; from a machine-learned potential, ±0.7 kcal/mol)

| isomer | energy |
|---|---|
| BC[C@]1(C)CC[C@@H](F)C1=O | 0.0 |
| BCC1(C)CCC(F)=C1O | 9.4 |
| BCC(C)(C=O)C/C=C/F | 19.2 |
| BCC(=C)CCC(F)C=O | 21.9 |
| BCC(C)(C=C)/C(O)=C\F | 31.9 |

---

| isomer | energy |
|---|---|
| COC(=S)C(=O)/C=N/O | 0.0 |
| COC(=S)/C(O)=C\N=O | 15.0 |
| COC(=S)C(=O)CN=O | 16.8 |
| COC(=S)C(O)=C=NO | 19.2 |

---

| isomer | energy |
|---|---|
| C/C=C(\Br)C(=O)CC(O)F | 0.0 |
| C/C=C(Br)/C(O)=C/C(O)F | 9.6 |
| C/C=C(\Br)[C@]1(O)C[C@H](F)O1 | 17.8 |

---

| isomer | energy |
|---|---|
| NC(=O)COC#CCl | 0.0 |
| N=C(CO)OC#CCl | 16.0 |
| COC(=N)OC#CCl | 17.1 |
| NC1(OC#CCl)CO1 | 35.0 |